Lowest calculated barriers found (gas phase, no zero-point energy; products apart; closed-shell steps only)

C=C(C)CC(=O)O/N=C/O

| product | reaction energy (kcal/mol) | barrier (kcal/mol) |
|---|---|---|
| C=C(C)CC(=O)ONC=O | -5.7 ± 0.7 | 41.3 ± 0.7 |
| C=C(C)CC(=O)O.N#CO | -20.1 ± 0.7 | 48.9 ± 0.7 |
| C=C1CC(=O)ONC(O)C1 | -3.7 ± 0.7 | 54.4 ± 0.7 |
| C=C1CC(O)(O/N=C/O)C1 | 24.8 ± 0.7 | 73.8 ± 0.7 |
| C=C(C)C=C=O.O/C=N/O | 31.2 ± 0.7 | 73.8 ± 0.7 |
| C=C(C)C=C=O.O=NCO | 49.5 ± 0.7 | 79.1 ± 0.8 |

CC(C)(C)CC(=O)O/N=C/S(C)(=O)=O

| product | reaction energy (kcal/mol) | barrier (kcal/mol) |
|---|---|---|
| CC(C)(C)CC(=O)ON=C=S(C)(=O)O | 48.1 ± 1.0 | 58.9 ± 1.0 |

C=NC(=C)/C(O)=C(/C)C(=C)C

| product | reaction energy (kcal/mol) | barrier (kcal/mol) |
|---|---|---|
| C=NC1=C(O)C(C)=C(C)CC1 | -29.8 ± 0.8 | 32.1 ± 0.8 |
| CC1=C(C)C2(O)CC2=NCC1 | 8.4 ± 0.8 | 41.3 ± 2.1 |

COCC(C)F

| product | reaction energy (kcal/mol) | barrier (kcal/mol) |
|---|---|---|
| C=CCOC.F | 17.2 ± 0.4 | 62.9 ± 0.4 |
| C/C=C/OC.F | 11.2 ± 0.4 | 63.2 ± 0.4 |
| COC(C)CF | 1.7 ± 0.4 | 74.2 ± 0.4 |
| C=C(C)F.CO | 14.4 ± 0.4 | 77.6 ± 0.4 |
| C.CC(F)C=O | 1.2 ± 0.4 | 88.9 ± 2.1 |
| C=CF.COC | 29.6 ± 0.4 | 91.2 ± 2.0 |